Hydrogen shift, carried by another molecule, calculated (gas phase, no zero-point energy; reactants and products apart; closed-shell steps only; machine-learned potential, ±0.6 kcal/mol)

barrier, reaction energy in kcal/mol
B[Si]1(S)N=C1O.SC1=CNO1 → B[Si]1(S)NC1=O.SC1=CNO1: 18.3, -9.9
C#[N+][O-].CC(C)C1=CCC1 → CC(C)C1=CCC1.[C-]#[N+]O: 48.8, 14.7
C1[SiH2]S1.OC#CC=S → C1[SiH2]S1.O=C=CC=S: 16.1, -35.7
NN.OC1=CCC1 → NN.O=C1CCC1: 23.2, -14.5
CC(S)CC#N.O=C(S)OCBr → CC(S)CC#N.OC(=S)OCBr: 33.4, 9.6
CC1=CC1NN.Cn1onc(N)c1=N → CC1=CC1NN.Cn1o[nH]c(=N)c1=N: 68.3, 17.7
C#[N+][O-].ClC1=CCC1 → ClC1=CCC1.[C-]#[N+]O: 70.7, 14.7
CNC.NC1=CCC1 → CNC.N=C1CCC1: 33.6, -4.7